Calculated reactions, lowest barriers found (gas phase, electronic energies; products apart; closed-shell steps only)

product, barrier, reaction energy (kcal/mol)

Reactions of COCC(C)(C)/C=C/S
COCC(C)(C)CC=S	59.1 ± 0.6	-1.6 ± 0.6
C.CC(C)(C=O)/C=C/S	88.2 ± 2.1	-1.3 ± 0.6
C=O.CC(C)(C)/C=C/S	89.2 ± 2.1	+8.8 ± 0.6

Reactions of COC(C)(Cl)C(O)O
C=C(OC)C(O)O.Cl	38.4 ± 0.6	+20.5 ± 0.6
COC(C)(Cl)C=O.O	47.7 ± 0.6	+12.7 ± 0.6
COC(C)(O)C=O.Cl	50.5 ± 0.6	+12.7 ± 0.6
C=C(Cl)C(O)O.CO	72.7 ± 0.6	+24.6 ± 0.6
COC(C)Cl.O=CO	83.5 ± 0.6	+1.6 ± 0.6

Reactions of C=CC(=O)/C(=C\CN)CO
C=C/C(O)=C(\CO)C1CN1	32.7 ± 0.7	+11.5 ± 0.7
N/C=C/C1(CO)CCC1=O	54.1 ± 2.1	-5.0 ± 0.7
CC1OC/C(=C/CN)C1=O	59.8 ± 0.7	-12.7 ± 0.7
C#C.NCCC(=C=O)CO	78.5 ± 0.7	+44.3 ± 0.7

Reactions of C=C[C@H]1[C@H](OC)O[C@H]1C
C=C/C=C/OC.CC=O	51.4 ± 0.4	+7.4 ± 0.4
C=COC(/C=C/C)OC	53.7 ± 0.4	+2.6 ± 0.4

Reactions of C=C/C=N\C(S)C(Cl)=C=O
C=C/C=[NH+]\C([S-])C(Cl)=C=O	31.7 ± 0.7	+21.2 ± 0.7
O=C1CC=CN2[C@H](S)[C@@]12Cl	45.9 ± 2.1	-12.9 ± 0.7
O=C=C(Cl)/C=N\C=C\CS	58.4 ± 2.2	-2.2 ± 0.7
C=CC(/N=C\S)OC#CCl	63.8 ± 0.7	+38.6 ± 0.7

Reactions of C=C(N)[C@H]1O[C@@H]1C
C[C@@H]1C[C@]1(N)C=O	57.8 ± 0.5	-8.8 ± 0.5
C=C(N)CC(C)=O	58.7 ± 2.1	-23.8 ± 0.5
CC(=O)/C=C(\C)N	59.4 ± 2.1	-28.8 ± 0.5
C=C(N)[CH-]/[O+]=C\C	60.6 ± 0.5	+41.9 ± 0.5
CC1C=C(N)CO1	62.0 ± 2.1	-15.3 ± 0.5
C=CC(O)C(=C)N	62.0 ± 0.5	-5.1 ± 0.5
C=C(N)C(=O)CC	66.3 ± 2.1	-24.8 ± 0.5
C[C@@H](O)[C@@H]1C=C1N	77.2 ± 2.1	+22.3 ± 0.5